Calculated relative energies of isomers, kJ/mol (gas phase, electronic energies; best shapes found; from a machine-learned potential, ±3 kJ/mol)

| isomer | energy |
|---|---|
| CN(C)CC(=O)C(N)CCl | 0 |
| CN(C)C/C(O)=C(/N)CCl | 14 |
| CN(C)C[C@@]1(O)N[C@H]1CCl | 92 |

| isomer | energy |
|---|---|
| ClC12N[PH2]3OC(CO1)N32 | 0 |
| POC1COC(NCl)=N1 | 84 |
| PO[C@@H]1CO[C@]2(Cl)NN12 | 165 |
| OCC(OP)N1N=C1Cl | 266 |